Computed reactant, transition state and product (gas phase, no zero-point energy; from a machine-learned potential, ±0.02 eV)

NC(=O)Nc1ccco1 → N/C(O)=N\c1ccco1 ([1,3] hydrogen shift)

Reactant (Å):
N 0.725 0.974 -2.113
C 1.712 0.628 -1.254
O 2.895 0.782 -1.488
N 1.329 0.065 -0.043
C 0.096 -0.221 0.504
C -0.235 -0.755 1.709
C -1.667 -0.823 1.719
C -2.091 -0.333 0.535
O -1.008 0.045 -0.231
H -0.244 0.840 -1.905
H 1.019 1.380 -2.980
H 2.124 -0.157 0.531
H 0.448 -1.056 2.481
H -2.292 -1.192 2.511
H -3.051 -0.180 0.083

Transition state (Å), 1.74 eV above it:
N 0.728 0.987 -2.139
C 1.561 0.590 -1.179
O 2.841 0.672 -1.250
N 1.283 0.051 0.004
C 0.071 -0.244 0.561
C -0.273 -0.781 1.761
C -1.706 -0.847 1.763
C -2.124 -0.352 0.579
O -1.042 0.028 -0.182
H -0.261 0.886 -2.012
H 1.110 1.373 -2.980
H 2.588 0.138 -0.077
H 0.407 -1.087 2.533
H -2.338 -1.218 2.550
H -3.087 -0.198 0.128

Product (Å), at 0.34 eV:
N 0.712 0.915 -1.988
C 1.542 0.510 -1.008
O 2.831 0.712 -1.347
N 1.288 -0.010 0.135
C 0.021 -0.259 0.584
C -0.385 -0.790 1.770
C -1.813 -0.835 1.733
C -2.184 -0.333 0.534
O -1.081 0.029 -0.191
H -0.277 0.822 -1.867
H 1.104 1.307 -2.820
H 3.344 0.397 -0.595
H 0.270 -1.103 2.563
H -2.477 -1.195 2.499
H -3.133 -0.169 0.058

Bond lengths, start to saddle to product (Å; atoms in order): N4–H12 1.00, 1.31, 2.22; O3–H12 2.36, 1.31, 0.96


C#CN(C)C(=O)O → C=C=NC.O=C=O (loss of carbon dioxide)

Reactant (Å):
C 0.229 0.102 -2.343
C 0.043 0.045 -1.152
N -0.122 -0.015 0.181
C -1.470 0.024 0.740
C 0.965 -0.224 1.031
O 0.845 -0.332 2.219
O 2.154 -0.289 0.419
H 0.383 0.157 -3.391
H -2.040 0.794 0.229
H -1.383 0.259 1.795
H -1.963 -0.938 0.620
H 2.048 -0.183 -0.535

Transition state (Å), 1.63 eV above it:
C 0.689 -0.051 -2.053
C -0.088 0.287 -1.115
N -0.296 0.384 0.141
C -1.536 -0.053 0.783
C 1.081 -0.064 0.967
O 0.935 0.045 2.146
O 1.946 -0.485 0.181
H 1.036 0.314 -2.996
H -2.361 0.546 0.415
H -1.413 0.107 1.849
H -1.726 -1.108 0.587
H 1.423 -0.527 -1.089

Product (Å), at -0.85 eV:
C 0.613 -0.378 -2.131
C 0.022 0.112 -1.067
N -0.452 0.623 -0.065
C -1.672 0.115 0.556
C 1.791 0.026 1.819
O 1.047 0.247 2.681
O 2.547 -0.209 0.972
H 0.353 -0.016 -3.111
H -2.429 0.894 0.514
H -1.461 -0.093 1.603
H -2.042 -0.785 0.065
H 1.372 -1.137 -2.020

Changing bonds at start, saddle and product (Å; atoms numbered as listed): N3–C5 1.40, 1.67, 2.99; O7–H12 0.97, 1.37, 3.35; C1–H12 2.58, 1.30, 1.08